Calculated reactions, lowest barriers found (electronic energies, gas phase; reactants and products apart; ±0.6 kcal/mol)

reaction, reaction energy, barrier (kcal/mol)
CCC(C)(C)[N+](=O)[O-]>>C=C(C)CC.O=NO,22.1,46.9
CCC(C)(C)[N+](=O)[O-]>>CC=C(C)C.O=NO,21.1,48.1
CCC(C)(C)[N+](=O)[O-]>>CCC(C)(C)ON=O,3.0,60.4
C/C(O)=N\C(C)C>>CC(=O)NC(C)C,-13.2,32.1
C/C(O)=N\C(C)C>>C.C=C(O)/N=C/C,27.9,79.7
C/C(O)=N\C(C)C>>C.CC(C)N=C=O,1.9,83.0
C/C(O)=N\C(C)C>>C=C(O)NC(C)C,12.0,86.7
CS[C@@H]1C2=C1N=C(C)[C@H](C)C2>>C=S.CC1=NC2=C[C@H]2C[C@H]1C,24.1,34.8
CS[C@@H]1C2=C1N=C(C)[C@H](C)C2>>C=C1/C(=N\C(C)=C/C)C1SC,2.1,37.5
CS[C@@H]1C2=C1N=C(C)[C@H](C)C2>>C=S.CC1=N[C@H]2C=C2C[C@H]1C,21.0,38.0
CS[C@@H]1C2=C1N=C(C)[C@H](C)C2>>CS[C@H]1C2=NC(C)=C(C)C[C@@H]21,-16.1,43.1
CS[C@@H]1C2=C1N=C(C)[C@H](C)C2>>CS[C@@H]1C2=C[C@@H](C)[C@@H](C)N=C21,7.3,46.1
CS[C@@H]1C2=C1N=C(C)[C@H](C)C2>>CS[C@]1(C)N=C2C=C2C[C@H]1C,2.4,47.6
CS[C@@H]1C2=C1N=C(C)[C@H](C)C2>>CS/C=C1/C=CC(C)C(C)=N1,-55.9,54.2
CS[C@@H]1C2=C1N=C(C)[C@H](C)C2>>CC1=NC2=CC2=CC1C.CS,29.4,54.5
C/C=C\C1=C(N)CC1>>CC/C=C1/CCC1=N,-1.5,33.8
C/C=C\C1=C(N)CC1>>C=C(N)C(=C)/C=C\C,-3.4,36.6
C/C=C\C1=C(N)CC1>>C[C@@H]1C=C2CC[C@@]21N,36.8,66.9
C/C=C\C1=C(N)CC1>>C=CC=C=C(N)CC,9.9,75.1
C/C=C\C1=C(N)CC1>>C/C=C\C(=C=N)CC,2.6,95.1
C=CP.CO/C=C(\C)O>>COC(CCP)C(C)=O,-37.5,22.0
C=CP.CO/C=C(\C)O>>CO[C@@H](C(C)=O)[C@H](C)P,-38.6,22.5
C=CP.CO/C=C(\C)O>>C=C(O)C(CCP)OC,-28.8,32.1
C=CP.CO/C=C(\C)O>>C=C(O)[C@@H](OC)[C@@H](C)P,-27.2,35.0
C=CP.CO/C=C(\C)O>>C=CPC(C)(O)COC,-26.1,55.8
C=CSN=N.C[C@@]12NS[C@@H]1N2>>C=CS.C[C@@]12NS[C@@H]1N2.N#N,-56.1,20.0